Ring closure (ring of 5), calculated reaction energy and barrier (gas phase, no zero-point energy; closed-shell steps only; from a machine-learned potential)

reaction energy, barrier in kcal/mol
C=C1N2OC(=S)CCP12 → [S-]C12CCP3C(=[N+]3O1)C2: +27 ± 2, 31 ± 1
NC(CCCl)C(=S)N=S → [S-]C1=NS[NH2+]C1CCCl: 0 ± 2, 6 ± 2
C=CB(CO)CS → OC[B-]1=CC[SH+]C1: +32 ± 1, 40 ± 1
C=CNC(C)=C=CC → C/C=C1\CC=[NH+][C-]1C: -2 ± 1, 27 ± 1
O=C1C=C1C=C=S → S=C1C=C2C=C2O1: +29 ± 1, 31 ± 1
C=CSC(=C=S)ON → NOC1=C([S-])CC=[S+]1: -6 ± 2, 22 ± 1
C=CNC(C)=C=CC → C/C=C1/CC=[NH+][C-]1C: 0 ± 1, 61 ± 1
NSC(=S)COC1CNN1 → NSC1([S-])COC2CN[NH+]21: +2 ± 1, 7 ± 1
O=C(F)/N=N\C(O)=[NH+]/[O-] → O=C(F)N1N=C(O)NO1: +2 ± 1, 9 ± 1
C=CC(=S)C(F)=S → FC1=[S+]CC=C1[S-]: +10 ± 2, 26 ± 2